Loss of ammonia: 10 computed examples (gas phase, no zero-point energy; products apart; closed-shell steps only; ±0.6 kcal/mol)

(barrier, reaction energy; kcal/mol)
CC/C(C)=C(/P)CCN → C=C/C(P)=C(/C)CC.N: 66, 12
CC1(N)CSC=NN1 → CC1=NN=CSC1.N: 54, 16
CC1(C)CC(CN)ON1 → C=C1CC(C)(C)NO1.N: 78, 10
NCC(CN)C(N)CF → C=C(CN)C(N)CF.N: 67, 14
NC(N)C1(S)CN1 → N.N=CC1(S)CN1: 58, 16
C[SiH2]N(Br)SNCN → C=NSN(Br)[SiH2]C.N: 49, 16
C[C@H]1NC[C@](C)(N)N1 → CC1=NC(C)NC1.N: 56, 7
CC1CC(O)=C(CN)[SiH2]1 → C=C1[SiH2]C(C)CC1=O.N: 27, 14
CC(CBr)CCN → C=CC(C)CBr.N: 71, 15
C=CC(N)CP(C)F → C=C/C=C/P(C)F.N: 58, 11